Calculated relative energies of isomers, kcal/mol (gas phase, no zero-point energy; best shapes found; from a machine-learned potential, ±0.5 kcal/mol)

| isomer | energy |
|---|---|
| C=C(CO)C(/C=C/C)CC | 0 |
| C=C(CO)[C@@]1(CC)C[C@@H]1C | 5 |
| CC[C@@H]1[C@@H]2[C@H](C)C[C@@]21CO | 12 |